Isomers by computed energy, kcal/mol (gas phase, electronic energies; best shapes found; ±0.6 kcal/mol)

OC1=C(C=S)CCOC1 < O=C1COCC/C1=C/S < OC1=COCC/C1=C/S < C=C/C(C=S)=C(/O)CO
0.0, 2.0, 11.1, 12.8

N=C(N)CC(F)(F)F < NC(N)=CC(F)(F)F < [NH-]/C([NH3+])=C/C(F)(F)F
0.0, 6.0, 42.7

CCCC1CCCN1C < CCC[C@H]1C[C@@H](C)N1C < C=CCC(CCC)NC
0.0, 14.4, 15.6

[NH-]C1=CC(S)[NH+]=C1 < [S-][C@H]1[NH+]=C[C@@H]2N[C@H]12 < N/C=C1/NC1C=S < SC1C=[NH+][C-]=CN1 < S[C@H]1NC=C2N[C@@H]21
0.0, 3.7, 6.4, 20.1, 32.5

C=C1SC=CC(C)=C1C < C=C1SCC=C(C)C1=C < C=CC1(C)CC(=S)C1=C < C=C1SCC2CC1=C2C
0.0, 8.8, 29.0, 52.0

C=C(C#N)CC=O < C=COC(=C)C#N < C=C=C1N=CCO1 < C=C=C/N=C\C=O < C=C=C=NC1CO1 < C1#CN=CCOC1
0.0, 18.6, 31.6, 40.4, 64.4, 68.7

O=C=C/N=N\C(=O)O < O=C1NN2C(=O)C2O1 < O=C1C2OC(O)=NN12
0.0, 10.3, 23.1

N=C(N)Cc1ccc(F)cc1 < NC(N)=Cc1ccc(F)cc1 < N=C1C[C@H]2C=CC(F)=C[C@@H]2N1 < N=C1CC2(C=CC(F)=CC2)N1 < N=C1CC2=CCC(F)(C=C2)N1
0.0, 5.9, 28.0, 40.7, 56.0

CN(C)CC(=N)N < CN(C)C(=N)CN < CN(C)C=C(N)N
0.0, 4.0, 9.2

COC1=COC(=O)C1(C)O < COC1=COCC1(O)C=O < CO/C=C(/OC)C1OC1=O < CO/C=C(/OC)C(O)=C=O
0.0, 20.0, 44.6, 48.0